[1,2] hydrogen shift: 6 computed examples (gas phase, electronic energies; closed-shell steps only; from a machine-learned potential)

reaction energy, barrier in kcal/mol
N#CCn1ccnn1 | [N-]=C/C=[N+]1\C=CN=N1 | +69.9 ± 2.3 | 80.0 ± 0.6
CCCN1NC1=S | CCC[NH+]1N=C1[S-] | -1.8 ± 0.5 | 35.5 ± 0.5
O=C(Br)c1n[nH]sc1=O | O=C(Br)c1[nH+]nsc1[O-] | -0.8 ± 0.6 | 52.8 ± 0.6
C=NN1CNSC1=O | [CH]NN1CNSC1=O | +41.2 ± 0.6 | 86.6 ± 0.6
CC1=C(C)OBC1 | CC1=C[BH2-][O+]=C1C | +22.4 ± 0.5 | 30.4 ± 0.5
CC1=NN(C)C=NN1 | CC1=NN(C)[C]NN1 | +32.9 ± 0.6 | 66.2 ± 0.6